Addition, calculated (gas phase, electronic energies; relative to separate molecules; closed-shell steps only; from a machine-learned potential)

(barrier, reaction energy; kcal/mol)
- C=CC(=C)C.O=CCS → C=CC(=C)CC(O)CS: 29.2 ± 0.6, -14.7 ± 0.6
- N#CCS.OO → N=C(CS)OO: 47.5 ± 0.4, -16.9 ± 0.4
- C=[N+](C)[O-].O=C(O)CCS → CN(O)CSCCC(=O)O: 10.1 ± 0.7, -18.4 ± 0.7
- SCc1ccncc1.[SiH4] → [SiH3]C1C=NCC=C1CS: 42.0 ± 0.7, 0.4 ± 0.6
- C=[N+](C)[O-].SCC1CC1 → CN(O)CSCC1CC1: 14.1 ± 0.6, -19.2 ± 0.6
- C=P.SCc1ccncc1 → PCC1C=NC=C/C1=C\S: 31.6 ± 0.7, 2.1 ± 0.7
- C=CC=C.[SiH3]CS → C=CCC[SiH2]CS: 56.6 ± 0.5, -27.6 ± 0.5
- C=CO.N#CCCS → N=C(CC=O)CCS: 24.1 ± 0.6, -13.7 ± 0.6
- COC(=O)CS.F → COC(O)(F)CS: 33.5 ± 0.5, -0.5 ± 0.5
- C#[N+][O-].CS → CS/C=N\O: 15.4 ± 0.4, -31.8 ± 0.3
- Nc1ccccc1.SCS → NC1=CC=CC(SCS)C1: 50.0 ± 0.8, 7.5 ± 0.7
- C=C/C=C\OC.CN=[N+]=[N-] → C=C=CC(OC)/[N+]([NH-])=N\C: 61.1 ± 0.7, 26.4 ± 0.7
- C#CCS.C#N → C#CCSC=N: 53.0 ± 0.4, -11.4 ± 0.4
- FC(F)(F)OCS.c1cc[nH]c1 → FC(F)(F)O[C@@H](S)[C@H]1C=CCN1: 62.1 ± 0.8, 0.8 ± 0.8
- OCS.c1ccoc1 → O[C@@H](S)[C@@H]1C=CCO1: 62.2 ± 0.6, -6.1 ± 0.6
- C1=CCC=C1.COCCS → COC[C@@H](S)[C@@H]1C=CCC1: 53.9 ± 0.7, -20.2 ± 0.7
- C#CCS.S → S/C=C/CS: 55.8 ± 0.4, -35.3 ± 0.3
- C=CC(=C)C.SCc1ccco1 → C=CC(=C)CC1C=C(CS)OC1: 46.2 ± 0.8, -5.2 ± 0.8
- C1=CCC=C1.CS(=O)CS → C[S+]([CH-]S)OC1CC=CC1: 57.0 ± 0.7, 12.7 ± 0.8
- C=CCS.C=CO → CC(CS)CC=O: 28.0 ± 0.5, -33.4 ± 0.5
- BC(=C)S.C=CC(Br)N=C → C=NC(Br)CCBC(=C)S: 1.6 ± 0.7, -36.2 ± 0.7
- CS(=O)(=O)CS.NO → CS(=O)(O)(CS)ON: 46.4 ± 0.6, 37.6 ± 0.6
- SCc1ccncc1.[SiH4] → [SiH3]N1C=CC(CS)=CC1: 49.9 ± 0.6, -9.7 ± 0.6
- SCS.c1ccoc1 → SC(S)C1C=CCO1: 60.3 ± 0.6, -5.3 ± 0.6
- C=CC=C.NC(=O)CS → C/C=C\CC(S)C(N)=O: 43.6 ± 2.1, -22.1 ± 0.6